Computed reactions and their energies (gas phase, no zero-point energy; reactants and products apart; closed-shell steps only)

Start: CC(C)(N)N(O)P
1. CC(C)(N)N=P.O; energy change -21.4 ± 0.5 kcal/mol
2. CC(C)(N)N=[PH2]O; energy change -46.5 ± 0.5 kcal/mol
3. CC(C)=N.ONP; energy change 16.2 ± 0.5 kcal/mol
4. C=C(C)N.ONP; energy change 20.1 ± 0.5 kcal/mol
5. C=C(C)N(O)P.N; energy change 19.2 ± 0.5 kcal/mol

Start: C=CO[C@@](C)(Cl)[C@@H](Br)OC
1. C=C(Cl)C(Br)OC.CC=O; energy change 10.2 ± 0.7 kcal/mol
2. CC=O.CO/C(Br)=C(/C)Cl; energy change 10.9 ± 0.7 kcal/mol

Start: CCO[C@@](F)(OC)[C@@H](O)CO
1. CCOC.O=C(F)C(O)CO; energy change 6.4 ± 0.8 kcal/mol
2. C=C.CO[C@@](O)(F)[C@@H](O)CO; energy change 15.3 ± 0.8 kcal/mol
3. C=C(O)C(F)(OC)OCC.O; energy change 10.1 ± 0.8 kcal/mol
4. CCOC(F)(/C=C/O)OC.O; energy change 11.7 ± 0.8 kcal/mol
5. CCO/C(F)=C(\O)CO.CO; energy change 33.5 ± 0.8 kcal/mol
6. CCOC(F)(C=O)OC.CO; energy change 23.5 ± 0.8 kcal/mol

Start: CC1NC(=O)O1.Cc1occc1F
1. C[C@@H]1N[C@]2(O[C@H]3C=C(F)[C@]2(C)O3)O1; energy change 20.7 ± 0.9 kcal/mol
2. C[C@@H]1OC(=O)N1[C@]1(C)OCC=C1F; energy change -6.6 ± 0.9 kcal/mol
3. C[C@@H]1OC(=O)N1[C@@H]1C=C(F)[C@@H](C)O1; energy change -8.8 ± 0.9 kcal/mol
4. C=C1OC=C[C@@]1(F)[C@]1(O)N[C@@H](C)O1; energy change 15.3 ± 0.9 kcal/mol

Start: C=CC(O)C(C)=C=NO
1. CC(=C=NO)[C@@H]1O[C@H]1C; energy change 6.5 ± 0.6 kcal/mol
2. C=CC=O.CC=C=NO; energy change 12.8 ± 0.6 kcal/mol
3. CC1=C=NOCCC1O; energy change 3.8 ± 0.6 kcal/mol

Start: CO/N=C(\F)C=S
1. CON1SC=C1F; energy change 28.7 ± 0.5 kcal/mol

Start: CCB(C)C=O.O/C=C/C1=CC1
1. CCB(C)[C@@H]1O[C@@H](O)C=C2C[C@H]21; energy change -35.1 ± 0.8 kcal/mol

Start: C[C@@]12C[C@@H](CO1)N2
1. C=CCOC(C)=N; energy change -11.9 ± 0.5 kcal/mol
2. CC1=NC(CO)C1; energy change -3.5 ± 0.5 kcal/mol
3. C=C1CC(CO)N1; energy change 1.9 ± 0.5 kcal/mol

Start: CSC1C[O+]1[B-](F)(F)F
1. CSC(F)COB(F)F; energy change -9.2 ± 0.6 kcal/mol

Start: C=C=NCCC=O
1. C=CC=O.CC#N; energy change -10.2 ± 0.5 kcal/mol
2. C=C1NCC=CO1; energy change -9.1 ± 0.5 kcal/mol
3. C=C1N=CCCO1; energy change -14.2 ± 0.5 kcal/mol

Start: C=NC(N)(C(=C)C)C(C)C
1. C/N=C(\N)C(C)C.C=C=C; energy change 24.5 ± 0.7 kcal/mol
2. C=CC.C=NC(=N)C(C)C; energy change 14.4 ± 0.7 kcal/mol
3. C=C(C)[C@@]1(N)NCC[C@@H]1C; energy change -13.6 ± 0.7 kcal/mol
4. C=NC(=N)C(=C)C.CCC; energy change 11.6 ± 0.7 kcal/mol
5. CC(C)[C@@]1(N)N=CC[C@@H]1C; energy change -24.5 ± 0.7 kcal/mol

Start: OCC(N=S)=C(S)S
1. C=C(N=S)C(=S)S.O; energy change 12.4 ± 2.1 kcal/mol
2. OC/C(N=S)=C(\[S-])[SH2+]; energy change 23.1 ± 2.1 kcal/mol